Computed reactions, easiest found (gas phase, no zero-point energy; reactants and products apart; closed-shell steps only; from a machine-learned potential)

CC(=O)Cl.CC(C#N)ON
→ C=C(Cl)OC(=N)C(C)ON: Ea = 43.7 ± 0.7 kcal/mol, ΔE +14.2 ± 0.7 kcal/mol
→ CC(=C=NC(C)(O)Cl)ON: Ea = 48.2 ± 0.7 kcal/mol, ΔE +25.0 ± 0.7 kcal/mol
→ CC(=O)ON.CC(Cl)C#N: Ea = 57.2 ± 0.7 kcal/mol, ΔE -9.0 ± 0.7 kcal/mol
→ CC(=O)CC(C#N)ON.Cl: Ea = 58.6 ± 0.7 kcal/mol, ΔE +1.4 ± 0.7 kcal/mol

C#C/C=C\NC
→ C=C=C/C=N/C: Ea = 42.6 ± 0.4 kcal/mol, ΔE -2.2 ± 0.4 kcal/mol

CC1CC(NC#CBr)=CCO1
→ C[C@H]1CC2=[NH+][C-]=C(Br)[C@@H]2CO1: Ea = 36.5 ± 0.8 kcal/mol, ΔE +2.7 ± 0.8 kcal/mol
→ CC1C/C(=N\C#CBr)CCO1: Ea = 65.7 ± 0.8 kcal/mol, ΔE -4.5 ± 0.8 kcal/mol
→ C[C@H]1CC2=NC=C(Br)[C@@H]2CO1: Ea = 68.4 ± 0.8 kcal/mol, ΔE -47.7 ± 0.8 kcal/mol
→ C=CC/C(=C\CO)NC#CBr: Ea = 78.8 ± 0.8 kcal/mol, ΔE +17.8 ± 0.8 kcal/mol

F[C@H]1C[C@H]1S.O=c1oc(=O)c(=O)os1
→ O=C(OC(=O)C(=O)S[C@@H]1C[C@@H]1F)SO: Ea = 33.2 ± 1.1 kcal/mol, ΔE -18.8 ± 1.0 kcal/mol

C=C=C(C)C(N)(CF)OC
→ C=C/C(C)=C(/N)CF.C=O: Ea = 42.6 ± 0.7 kcal/mol, ΔE -4.0 ± 0.7 kcal/mol
→ CC#CC.COC(=N)CF: Ea = 53.5 ± 0.7 kcal/mol, ΔE +4.9 ± 0.7 kcal/mol
→ C=C=C(C)C(=N)CF.CO: Ea = 53.9 ± 0.7 kcal/mol, ΔE +9.8 ± 0.7 kcal/mol
→ CC#CC.CO/C(N)=C\F: Ea = 68.4 ± 0.7 kcal/mol, ΔE +23.8 ± 0.7 kcal/mol
→ C=C=CC.COC(=N)CF: Ea = 81.2 ± 0.7 kcal/mol, ΔE +9.0 ± 0.7 kcal/mol

NCC(=O)/C=N\N
→ N=N/C=C(\O)CN: Ea = 12.4 ± 0.5 kcal/mol, ΔE +9.4 ± 0.5 kcal/mol

CC(C)=C=C(C)CCl
→ C=C(C)C(Cl)=C(C)C: Ea = 48.1 ± 0.6 kcal/mol, ΔE -11.6 ± 0.6 kcal/mol

CC1(C)CNSC1
→ C=C(C)C.C=[NH+][S-]: Ea = 49.5 ± 0.5 kcal/mol, ΔE +42.3 ± 0.5 kcal/mol
→ CC(C)(C=S)CN: Ea = 71.2 ± 0.5 kcal/mol, ΔE +6.3 ± 0.5 kcal/mol
→ C=NSCC(C)C: Ea = 103.2 ± 0.5 kcal/mol, ΔE +12.8 ± 0.5 kcal/mol